Lowest calculated barriers found (gas phase, no zero-point energy; reactants and products apart; closed-shell steps only; ±0.6 kcal/mol)

Reactions of C=CC(C)N=O.SNC1=CCC1
→ C=CC(C)N(O)[NH+]([S-])C1=CCC1: activation energy 12.7 kcal/mol; energy change 5.3 kcal/mol  (addition)
→ C[C@@H](N=O)[C@H](C)SNC1=CCC1: activation energy 53.9 kcal/mol; energy change -26.1 kcal/mol  (addition)

Reactions of CCC1NNCC[SiH2]1
→ C1C[SiH2]N1.CCC=N: activation energy 58.4 kcal/mol; energy change -5.2 kcal/mol
→ CCC(=N)[SiH2]CCN: activation energy 63.4 kcal/mol; energy change -15.7 kcal/mol
→ C=C[SiH2]C(CC)NN: activation energy 68.1 kcal/mol; energy change 14.8 kcal/mol
→ CCC(N)[SiH2]CC=N: activation energy 71.0 kcal/mol; energy change -15.0 kcal/mol
→ CC/C=[NH+]/NCC[SiH2-]: activation energy 74.1 kcal/mol; energy change 68.3 kcal/mol  (ring opening)
→ C=CNNC([SiH3])CC: activation energy 79.0 kcal/mol; energy change 22.8 kcal/mol

Reactions of C/N=C/C#CCO
→ CNC=C=C1CO1: activation energy 49.8 kcal/mol; energy change 21.8 kcal/mol
→ CNC=C=C=CO: activation energy 57.5 kcal/mol; energy change 7.7 kcal/mol  ([1,5] hydrogen shift)
→ C=C=C(O)/C=N/C: activation energy 71.1 kcal/mol; energy change -3.3 kcal/mol  ([1,3] shift of a group)
→ C=NC=C=CCO: activation energy 83.1 kcal/mol; energy change 0.8 kcal/mol  ([1,5] hydrogen shift)